Isomers by computed energy, kcal/mol (gas phase, no zero-point energy; best shapes found; machine-learned potential)

C#CC(=C)CCCl  0.0
C#C/C=C/CCCl  0.5 ± 0.5
C=C=CC/C=C/Cl  3.1 ± 0.5
C#CC/C=C/CCl  3.1 ± 0.5
C=CCC=C=CCl  5.6 ± 0.5
C#CC(Cl)CC=C  6.1 ± 0.5
C#C[C@@H]1C[C@H]1CCl  7.8 ± 0.5
C=C1[C@@H]2C[C@]12CCl  19.3 ± 0.5
ClCC1C=C=CC1  34.2 ± 2.1

C[C@@H]1C[C@@]1(C#N)C=O  0.0
C=CCN=C=C=CO  47.5 ± 2.1
CC1CN=C=C1C=O  62.4 ± 2.1
C[C@@H]1C=NC2=C1[C@@H]2O  69.4 ± 2.1

O=CC1OOC1=O  0.0
O=C1OO/C1=C/O  4.9 ± 0.3
O=C=COOC=O  10.5 ± 0.3
O=COC1=COO1  25.3 ± 0.3

C[C@@H]1CC=C2CCC[C@]21NN  0.0
CCCC1=CC(C)C=C1NN  2.3 ± 0.8
CCCC1=C(NN)C(C)C=C1  5.1 ± 0.8

C/N=C1\CSCC1(OC)ON  0.0
C=N[C@@]1(C)SC[C@]1(OC)ON  13.6 ± 0.8
C=NC(=C)C(CS)(OC)ON  20.4 ± 0.8

C/N=C(\N)[C@@H](O)CC[C@H](N)F  0.0
C/N=C(\N)C(CCCF)ON  48.3 ± 0.8
C[N-]/C([NH3+])=C(\CCCF)ON  98.2 ± 0.8

C=C1OBN=C1C  0.0
C=C1NBCC1=O  6.8 ± 0.5
CC1=NBCC1=O  26.2 ± 0.5
O=C1CBN=CC1  27.9 ± 0.5
CC1=NBC=C1O  38.3 ± 0.5
CC#[N+]B/C=C/[O-]  52.2 ± 0.5
CC1=C([O-])CB=[NH+]1  67.7 ± 2.1
CC12N=[B-]1CC2=[OH+]  71.3 ± 0.5

O=C1CSC[C@@H]([SiH3])[C@@H]1CO  0.0
OCC1=C(O)CSCC1[SiH3]  8.8 ± 0.7
O[C@@]12CSC[C@@H]([SiH3])[C@@H]1CO2  15.6 ± 0.7
C=C([SiH3])C(CO)C(=O)CS  17.9 ± 0.7

CCC(=C=C=S)C(C)=O  0.0
C/C=C(\C#CS)C(C)=O  2.3 ± 0.6
C=C(O)C(=C=C=S)CC  8.2 ± 0.6
C/C=C(\C#C[S-])C(C)=[OH+]  24.9 ± 2.1

C=C(O)C(=O)CCC  0.0
CCCC1OCC1=O  20.4 ± 0.3
CCC=C=C(O)CO  35.6 ± 0.3
CCCC1=C(O)CO1  38.4 ± 0.3
CCC[C@@]12OC[C@@H]1O2  44.5 ± 0.3